Lowest calculated barriers found (gas phase, no zero-point energy; reactants and products apart; closed-shell steps only)

reaction, barrier, reaction energy (kcal/mol)
C=C(C)ONC.C=N/N=C(\N)Cl -> C=N/N=C(\N)N(C)OC(=C)C.Cl | 54.4 ± 0.8 | -12.0 ± 0.8
C[C@H]1C(NO)=C2O[C@@H]1NCS2 -> C=N[C@H]1OC(=S)[C@H](NO)[C@@H]1C | 26.5 ± 0.8 | -26.4 ± 0.8
C[C@H]1C(NO)=C2O[C@@H]1NCS2 -> C[C@@H]1[C@H]2NCS[C@]3(N[C@]13O)O2 | 45.9 ± 2.2 | -29.1 ± 0.8
C[C@H]1C(NO)=C2O[C@@H]1NCS2 -> C[C@H]1/C(=N\O)[C@H]2O[C@@H]1NCS2 | 48.5 ± 0.8 | -39.8 ± 0.8
C[C@H]1C(NO)=C2O[C@@H]1NCS2 -> C[C@@H]1[C@H]2NC[S+]=C(O2)[C@H]1[N-]O | 56.6 ± 0.8 | 29.9 ± 2.1
C1=COPC=C1.COn1oc(S)nc1=S -> COn1oc(=S)n(C2C=COPC2)c1=S | 11.2 ± 1.1 | -31.1 ± 1.1
C1=COPC=C1.COn1oc(S)nc1=S -> COn1oc(=S)n(C2CC=CPO2)c1=S | 19.1 ± 1.1 | -29.1 ± 1.1
C1=COPC=C1.COn1oc(S)nc1=S -> CON1OC(S)=N[C@]12S[C@@H]1C=C[C@H]2PO1 | 24.0 ± 1.1 | -22.6 ± 1.1
C1=COPC=C1.COn1oc(S)nc1=S -> CON1O[C@]2(S)N=C1S[C@@H]1POC=C[C@@H]12 | 39.0 ± 1.1 | 27.5 ± 1.1
C/C=C(/C(C)=O)C1(C)CN1 -> C=C/C(C(C)=O)=C(\C)NC | 65.7 ± 0.7 | -13.4 ± 0.7
C/C=C(/C(C)=O)C1(C)CN1 -> C/C=C(C(C)=O)\C(C)=N\C | 65.9 ± 0.7 | -10.6 ± 0.7
C/C=C(/C(C)=O)C1(C)CN1 -> CC/C(=C(/C)[O-])C1(C)C=[NH+]1 | 79.8 ± 2.1 | 67.9 ± 2.1
C/C=C(/C(C)=O)C1(C)CN1 -> CC[C@]1(C(C)=O)N2C[C@@]21C | 101.9 ± 0.7 | 18.1 ± 0.7
C/C=C(/C(C)=O)C1(C)CN1 -> C/C=C/C(C)=O.CC1=NC1 | 107.0 ± 0.7 | 28.0 ± 0.7